Calculated barriers for different R in [R]c1ccc[nH]1 with diazomethane ([3+2] cycloaddition) (electronic energies, gas phase; relative to separate molecules; lowest routes found; ±0.7 kcal/mol)

R = formyl: C=[N+]=[N-].O=Cc1ccc[nH]1 → O=C[C@]12N=NC[C@H]1C=CN2

barrier, reaction energy (kcal/mol)
- acetyl  25  -9
- formyl  25  -7
- H  26  -16
- methoxy  27  -21
- benzyl  28  -18